Calculated reactions, lowest barriers found (electronic energies, gas phase; reactants and products apart; closed-shell steps only; from a machine-learned potential)

{
 "reactant": "C=COC.CC#C[SiH2]Cl",
 "reactions_ev": [
  {
   "product": "C=C=C(CCOC)[SiH2]Cl",
   "barrier": 1.68,
   "reaction_energy": -0.69,
   "error": 0.03,
   "type": "addition"
  },
  {
   "product": "C=C=C([SiH2]Cl)C(C)OC",
   "barrier": 1.72,
   "reaction_energy": -0.74,
   "error": 0.03,
   "type": "addition"
  },
  {
   "product": "COC(C)C(C)=C=[SiH]Cl",
   "barrier": 2.02,
   "reaction_energy": 0.16,
   "error": 0.03,
   "type": "addition"
  },
  {
   "product": "C=C/C([SiH2]Cl)=C(/C)OC",
   "barrier": 2.96,
   "reaction_energy": -1.27,
   "error": 0.03
  }
 ]
}

{
 "reactant": "BC(=C)/C=C/C.O=C=C1NC1P",
 "reactions_ev": [
  {
   "product": "[BH2-]=C(/C=C/C)CC(=O)C1=[NH+]C1P",
   "barrier": 0.8,
   "reaction_energy": 0.09,
   "error": 0.09,
   "type": "addition"
  }
 ]
}

{
 "reactant": "O=C1OCCC1C(=O)SF",
 "reactions_ev": [
  {
   "product": "O=C(F)SC1CCOC1=O",
   "barrier": 1.75,
   "reaction_energy": -0.88,
   "error": 0.03
  },
  {
   "product": "O=C1OCC/C1=C(/O)SF",
   "barrier": 2.8,
   "reaction_energy": 0.31,
   "error": 0.03,
   "type": "[1,3] hydrogen shift"
  },
  {
   "product": "O=C1SO[C@@]2(F)OCC[C@@H]12",
   "barrier": 3.17,
   "reaction_energy": 0.08,
   "error": 0.03
  },
  {
   "product": "O=C(SF)C1=C(O)OCC1",
   "barrier": 3.18,
   "reaction_energy": 0.39,
   "error": 0.03,
   "type": "[1,3] hydrogen shift"
  },
  {
   "product": "O=C=C(CCO)C(=O)SF",
   "barrier": 3.42,
   "reaction_energy": 1.18,
   "error": 0.03
  },
  {
   "product": "O=CCC(C=O)C(=O)SF",
   "barrier": 3.7,
   "reaction_energy": 0.97,
   "error": 0.03
  }
 ]
}

{
 "reactant": "CC(S)C/C(=N\\[SiH3])N(C)C",
 "reactions_ev": [
  {
   "product": "C=C(N[SiH3])N(C)C.CC=S",
   "barrier": 1.65,
   "reaction_energy": 1.28,
   "error": 0.03
  },
  {
   "product": "[CH2-]/[N+](C)=C(/CC(C)S)N[SiH3]",
   "barrier": 1.95,
   "reaction_energy": 1.8,
   "error": 0.03,
   "type": "[1,4] hydrogen shift"
  },
  {
   "product": "C/C(=N\\[SiH3])N(C)C.CC=S",
   "barrier": 3.64,
   "reaction_energy": 0.94,
   "error": 0.09
  }
 ]
}

{
 "reactant": "C=CC=C.FC(F)(F)O[SiH2]Cl",
 "reactions_ev": [
  {
   "product": "C/C=C\\C[SiH](Cl)OC(F)(F)F",
   "barrier": 1.22,
   "reaction_energy": -1.53,
   "error": 0.03,
   "type": "addition"
  },
  {
   "product": "C=CCC[SiH](Cl)OC(F)(F)F",
   "barrier": 1.97,
   "reaction_energy": -1.41,
   "error": 0.03,
   "type": "addition"
  },
  {
   "product": "C=C[C@@H](C)[Si@@H](Cl)OC(F)(F)F",
   "barrier": 2.04,
   "reaction_energy": -1.41,
   "error": 0.03,
   "type": "addition"
  },
  {
   "product": "C=CC(CCl)[SiH2]OC(F)(F)F",
   "barrier": 2.18,
   "reaction_energy": 0.34,
   "error": 0.03
  },
  {
   "product": "FC(F)(F)OC/C=C\\C[SiH2]Cl",
   "barrier": 2.33,
   "reaction_energy": 0.39,
   "error": 0.04
  }
 ]
}

{
 "reactant": "CCC(C)(CO)NS",
 "reactions_ev": [
  {
   "product": "C/C(CO)=[NH+]\\[S-].CC",
   "barrier": 2.79,
   "reaction_energy": 0.7,
   "error": 0.03,
   "type": "loss of ethane"
  },
  {
   "product": "C=O.CCC(C)NS",
   "barrier": 4.11,
   "reaction_energy": 0.92,
   "error": 0.02,
   "type": "loss of formaldehyde"
  },
  {
   "product": "C.CC/C(CO)=N\\S",
   "barrier": 4.16,
   "reaction_energy": 0.42,
   "error": 0.02,
   "type": "loss of methane"
  },
  {
   "product": "C/C(CO)=N\\S.CC",
   "barrier": 4.17,
   "reaction_energy": 0.49,
   "error": 0.02,
   "type": "loss of ethane"
  },
  {
   "product": "C/C(CO)=N/S.CC",
   "barrier": 4.59,
   "reaction_energy": 0.65,
   "error": 0.03,
   "type": "loss of ethane"
  }
 ]
}